Calculated barriers (electronic energies, gas phase; relative to separate molecules; from a machine-learned potential, ±0.8 kcal/mol)

{"reactant": "C/N=N/C#CCl.CP1C=CC1S", "reactions_kcal_mol": [{"product": "CN1N=C=C(Cl)[C@H]2[C@@H]1[C@H](S)P2C", "barrier": 21.6, "type": "[4+2] cycloaddition"}]}